Easiest reactions found, calculated (gas phase, electronic energies; products in contact; machine-learned potential)

reactant: C=C(CC([O-])CN)c1ccncc1
product: NCC1CC(=C2C=C[N-]C=C2)CO1
barrier: 12.8 ± 0.9 kcal/mol
reaction energy: -2.8 ± 0.9 kcal/mol

reactant: C=C(CC([O-])CN)c1ccncc1
product: C=C([CH2-])c1ccncc1.NCC=O
barrier: 20.9 ± 0.9 kcal/mol
reaction energy: 19.2 ± 0.9 kcal/mol

reactant: C=C(CC([O-])CN)c1ccncc1
product: [CH2-]/C(=C/C(O)CN)c1ccncc1
barrier: 31.5 ± 0.9 kcal/mol
reaction energy: 8.9 ± 0.9 kcal/mol

reactant: C=C(CC([O-])CN)c1ccncc1
product: C=C(CC(O)[CH-]N)c1ccncc1
barrier: 48.6 ± 0.9 kcal/mol
reaction energy: 36.2 ± 0.9 kcal/mol

reactant: C=C(CC([O-])CN)c1ccncc1
product: C=C(C[C-](O)CN)c1ccncc1
barrier: 64.3 ± 0.9 kcal/mol
reaction energy: 35.1 ± 0.9 kcal/mol

* * *

reactant: C=CC(=C)CC([O-])c1cccs1
product: C=C1[CH-]COC(c2cccs2)C1
barrier: 16.2 ± 0.8 kcal/mol
reaction energy: 11.4 ± 0.8 kcal/mol

reactant: C=CC(=C)CC([O-])c1cccs1
product: [CH2-]/C=C1/COC(c2cccs2)C1
barrier: 22.6 ± 0.8 kcal/mol
reaction energy: 11.5 ± 0.8 kcal/mol

reactant: C=CC(=C)CC([O-])c1cccs1
product: C=CC(=C)CC(O)c1[c-]ccs1
barrier: 24.1 ± 0.8 kcal/mol
reaction energy: 16.8 ± 0.8 kcal/mol

reactant: C=CC(=C)CC([O-])c1cccs1
product: [CH2-]/C=C1\COC(c2cccs2)C1
barrier: 25.1 ± 0.9 kcal/mol
reaction energy: 10.6 ± 0.8 kcal/mol

reactant: C=CC(=C)CC([O-])c1cccs1
product: C=CC(=C)C[C-](O)c1cccs1
barrier: 51.6 ± 0.8 kcal/mol
reaction energy: 16.2 ± 0.9 kcal/mol

* * *

reactant: C#CCC(=C)CC([O-])c1ccc(C#N)cc1
product: [CH-]=C=CC(=C)CC(O)c1ccc(C#N)cc1
barrier: 7.2 ± 1.1 kcal/mol
reaction energy: -3.2 ± 1.1 kcal/mol

reactant: C#CCC(=C)CC([O-])c1ccc(C#N)cc1
product: C#CCC(=C)C[C-](O)c1ccc(C#N)cc1
barrier: 50.9 ± 1.2 kcal/mol
reaction energy: 5.2 ± 1.1 kcal/mol

reactant: C#CCC(=C)CC([O-])c1ccc(C#N)cc1
product: C=C=C.N#Cc1ccc(C=O)cc1.[CH-]=C=C
barrier: 79.1 ± 2.3 kcal/mol
reaction energy: 65.2 ± 2.3 kcal/mol

* * *

reactant: C=C(CC[O-])c1ccc(OC)cc1
product: [CH-]=C(CCO)c1ccc(OC)cc1
barrier: 18.8 ± 0.6 kcal/mol
reaction energy: 16.1 ± 0.6 kcal/mol

reactant: C=C(CC[O-])c1ccc(OC)cc1
product: COc1ccc([C-]2CCOC2)cc1
barrier: 22.8 ± 0.5 kcal/mol
reaction energy: 7.2 ± 0.5 kcal/mol

reactant: C=C(CC[O-])c1ccc(OC)cc1
product: C=C(C[CH-]O)c1ccc(OC)cc1
barrier: 64.5 ± 0.5 kcal/mol
reaction energy: 38.8 ± 0.5 kcal/mol